Computed reactions, easiest found (gas phase, no zero-point energy; machine-learned potential)

reaction, barrier, reaction energy (kJ/mol)
C/C(Cl)=C(\F)C1CSS1 -> C/C(Cl)=C(\F)C1CS1=S | 128 ± 9 | 49 ± 3